[R]C=CC=C with hydrogen chloride (addition): computed barriers against R (electronic energies, gas phase; relative to separate molecules; lowest routes found; from a machine-learned potential, ±2 kJ/mol)

R = allyl: C=C/C=C/CC=C.Cl → C=CC/C=C/CCCl

| R | barrier (kJ/mol) | reaction energy (kJ/mol) |
|---|---|---|
| allyl | 187 | -62 |
| cyclopropyl | 189 | -57 |
| dimethylphosphino | 187 | -62 |
| 4-pyridyl | 189 | -59 |
| trimethylsilyl | 186 | -61 |